Substituent effects on [R]C=NOC(=O)CC=C, calculated (gas phase, electronic energies; products apart; lowest routes found; ±3 kJ/mol)

R = 2-furyl: C=CCC(=O)O/N=C/c1ccco1 → C=CCC(=O)O.N#Cc1ccco1

R,barrier / kJ/mol,reaction energy / kJ/mol
acetoxy,192,-87
2-furyl,154,-128
acetyl,153,-115
H,148,-138
methoxymethyl,157,-139